Lowest calculated barriers found (electronic energies, gas phase; machine-learned potential, ±0.6 kcal/mol)

From OC[C@@]12C(=S)[C@H]1[C@H]2O

| product | barrier (kcal/mol) | reaction energy (kcal/mol) | kind |
|---|---|---|---|
| O/C=C\C(=C=S)CO | 30 | -21 |  |
| O/C=C(\C=C=S)CO | 30 | -21 |  |